Isomers by computed energy, kJ/mol (gas phase, no zero-point energy; best shapes found; machine-learned potential)

isomer,energy
NCC(Cl)C(N)=O,0
N=C(O)C(Cl)CN,52 ± 2
NC/C(Cl)=C(/N)O,76 ± 2
N[C@]1(O)NC[C@@H]1Cl,111 ± 2
NC[NH2+]/C([O-])=C\Cl,188 ± 2

isomer,energy
CC1=CC=NC12C(Cl)=C2CO,0
CC12C=CN=C1C(CO)=C2Cl,1 ± 3
Cc1cc[nH]c1/C([C]Cl)=C/O,41 ± 9

isomer,energy
O=C1C=C(O)CC1,0
O=C1CCC(=O)C1,0
C=C1CCC(=O)O1,4 ± 1
C=C1CC=C(O)O1,104 ± 1
C=C(O)CC=C=O,131 ± 1
O=C1C[C@]2(O)C[C@H]12,169 ± 1
C#COCC(=C)O,306 ± 1

isomer,energy
CC(N)(F)/N=C/SN,0
CC(N)(F)N(N)C=S,23 ± 2
CC(N)(F)N([NH3+])[C-]=S,303 ± 3

isomer,energy
CB(Br)CN(C)CCN,0
C[BH-](Br)/C=[N+](/C)CCN,25 ± 3
C[BH-](Br)/C=[N+](/C)[CH-]C[NH3+],184 ± 3

isomer,energy
O[C@H]1CCO[C@@H](F)O1,0
O=CCCOC(O)F,22 ± 2
OC[C@@H]1CO[C@@H](F)O1,30 ± 2
C=C[C@H](O)O[C@@H](O)F,50 ± 2
O/C=C\COC(O)F,57 ± 2